Calculated reactions, lowest barriers found (gas phase, no zero-point energy; relative to separate molecules; products apart, ions in contact; closed-shell steps only)

{"reactant": "COC(=N)C[Si](C)(C)C", "reactions_kcal_mol": [{"product": "C=C=N.CO[Si](C)(C)C", "barrier": 49.9, "reaction_energy": 15.9, "error": 0.6}, {"product": "C=C(N[Si](C)(C)C)OC", "barrier": 52.1, "reaction_energy": -2.5, "error": 0.6, "type": "[1,3] shift of a group"}, {"product": "CO.C[Si](C)(C)CC#N", "barrier": 62.8, "reaction_energy": 11.3, "error": 0.6, "type": "loss of methanol"}, {"product": "C=C(N)OC.C=[Si](C)C", "barrier": 64.5, "reaction_energy": 66.6, "error": 0.6}, {"product": "CO.C[Si](C)(C)C=C=N", "barrier": 75.9, "reaction_energy": 33.8, "error": 0.6, "type": "loss of methanol"}, {"product": "C=[Si](C)C.COC(C)=N", "barrier": 92.9, "reaction_energy": 54.2, "error": 0.6}, {"product": "C.C=[Si](C)CC(=N)OC", "barrier": 96.7, "reaction_energy": 53.2, "error": 0.6, "type": "loss of methane"}, {"product": "COC#N.C[Si](C)(C)C", "barrier": 105.3, "reaction_energy": 28.9, "error": 0.6}]}


{"reactant": "C=C1N=C(N)CO1", "reactions_kcal_mol": [{"product": "C=C1NC(=N)CO1", "barrier": 56.0, "reaction_energy": 4.3, "error": 0.5, "type": "[1,3] hydrogen shift"}, {"product": "C=C=NC(N)C=O", "barrier": 72.0, "reaction_energy": 30.2, "error": 0.5}, {"product": "Cc1nc(N)co1", "barrier": 73.5, "reaction_energy": -10.2, "error": 0.5, "type": "[1,5] hydrogen shift"}, {"product": "C#C/N=C(/N)CO", "barrier": 82.5, "reaction_energy": 33.4, "error": 0.5}, {"product": "C=C(N=C=N)OC", "barrier": 99.1, "reaction_energy": 23.2, "error": 0.5}, {"product": "CC1=NC(=N)CO1", "barrier": 102.1, "reaction_energy": -8.3, "error": 0.6, "type": "[1,5] hydrogen shift"}]}


{"reactant": "CCC(N)(OC)OC", "reactions_kcal_mol": [{"product": "CCC(=N)OC.CO", "barrier": 46.8, "reaction_energy": 8.5, "error": 0.6, "type": "loss of methanol"}, {"product": "C/C=C(\\N)OC.CO", "barrier": 53.7, "reaction_energy": 21.3, "error": 0.6, "type": "loss of methanol"}, {"product": "C/C=C(/N)OC.CO", "barrier": 57.3, "reaction_energy": 23.8, "error": 0.6, "type": "loss of methanol"}, {"product": "CCC(N)=O.COC", "barrier": 73.4, "reaction_energy": -3.4, "error": 0.6}, {"product": "CCC(=O)OC.CN", "barrier": 75.2, "reaction_energy": -6.6, "error": 0.6, "type": "loss of methylamine"}, {"product": "CC.COC(=N)OC", "barrier": 98.9, "reaction_energy": 8.5, "error": 0.6, "type": "loss of ethane"}]}


{"reactant": "C=C/C=C/OC.CC(=N)C(C)C", "reactions_kcal_mol": [{"product": "CO[C@@H]1C=CCN[C@@]1(C)C(C)C", "barrier": 27.8, "reaction_energy": -21.9, "error": 0.8, "type": "[4+2] cycloaddition"}]}


{"reactant": "N=CCCCl", "reactions_kcal_mol": [{"product": "C=CC=N.Cl", "barrier": 62.1, "reaction_energy": 16.4, "error": 0.4, "type": "loss of hydrogen chloride"}, {"product": "C=C.N=CCl", "barrier": 75.2, "reaction_energy": 24.6, "error": 0.4, "type": "loss of ethylene"}, {"product": "CC(Cl)C=N", "barrier": 78.1, "reaction_energy": -0.7, "error": 0.4}, {"product": "ClNC1CC1", "barrier": 83.4, "reaction_energy": 37.0, "error": 2.0}, {"product": "C=CCl.C=N", "barrier": 85.4, "reaction_energy": 30.9, "error": 2.0}, {"product": "C1=NCC1.Cl", "barrier": 87.8, "reaction_energy": 29.5, "error": 0.4, "type": "loss of hydrogen chloride"}, {"product": "N/C=C/CCl", "barrier": 91.0, "reaction_energy": 1.3, "error": 0.4, "type": "[1,3] hydrogen shift"}, {"product": "N#CCCCl.[H][H]", "barrier": 102.5, "reaction_energy": 16.8, "error": 2.0, "type": "loss of hydrogen"}, {"product": "C#N.CCCl", "barrier": 103.1, "reaction_energy": 8.2, "error": 0.4, "type": "loss of hydrogen cyanide"}]}


{"reactant": "COOC(=O)O.O=N[C@@H]1O[C@H]1Cl", "reactions_kcal_mol": [{"product": "CO[N+](=O)[C@@H]1O[C@H]1Cl.O=C([O-])O", "barrier": 22.2, "reaction_energy": -15.9, "error": 2.2, "type": "substitution at oxygen"}]}


{"reactant": "CC[C@@H]1CS[C@](C)(F)O1", "reactions_kcal_mol": [{"product": "C=C1OC(CC)CS1.F", "barrier": 49.4, "reaction_energy": 19.0, "error": 0.6, "type": "loss of hydrogen fluoride"}, {"product": "CC(=O)F.CC/C=C/S", "barrier": 63.7, "reaction_energy": 16.1, "error": 0.6}, {"product": "C/C=C/CSC(C)(O)F", "barrier": 66.9, "reaction_energy": 11.5, "error": 0.6}, {"product": "C/C=C\\CSC(C)(O)F", "barrier": 67.6, "reaction_energy": 12.3, "error": 0.6}, {"product": "C=C(F)OC(CC)CS", "barrier": 74.0, "reaction_energy": 24.4, "error": 0.6}, {"product": "C=C(F)SCC(O)CC", "barrier": 77.6, "reaction_energy": 23.9, "error": 0.6}, {"product": "CC[C@H](C=S)O[C@@H](C)F", "barrier": 78.2, "reaction_energy": 20.7, "error": 2.1}, {"product": "C=C(CC)OC(C)(F)S", "barrier": 81.2, "reaction_energy": 20.5, "error": 2.1}, {"product": "CCC(CF)OC(C)=S", "barrier": 86.6, "reaction_energy": 12.0, "error": 0.7}]}


{"reactant": "BNOC(=N)OC(=S)CC", "reactions_kcal_mol": [{"product": "BNOC#N.CCC(=O)S", "barrier": 34.4, "reaction_energy": 19.0, "error": 0.7}, {"product": "B=N.CCC(=S)OC(N)=O", "barrier": 47.9, "reaction_energy": -40.0, "error": 0.8}, {"product": "BNOC(N)=O.CC=C=S", "barrier": 50.2, "reaction_energy": 3.4, "error": 0.7}, {"product": "BNOC(=N)O/C(S)=C/C", "barrier": 64.0, "reaction_energy": 8.9, "error": 0.7, "type": "[1,3] hydrogen shift"}, {"product": "BNO.CCC(=S)OC#N", "barrier": 73.5, "reaction_energy": 26.9, "error": 0.7}]}